Calculated reactions, lowest barriers found (electronic energies, gas phase; products apart, ions in contact)

**O=CSN(O)N1CC1**
1. O=NN1CC1.OC=S; barrier 19.0 ± 0.6 kcal/mol, energy change 4.8 ± 0.6 kcal/mol
2. C1CN1.O=CSN=O; barrier 38.6 ± 0.6 kcal/mol, energy change -2.1 ± 0.6 kcal/mol
3. O=CS.O=NN1CC1; barrier 41.1 ± 2.1 kcal/mol, energy change 3.8 ± 0.6 kcal/mol
4. O=CO.S=NN1CC1; barrier 43.2 ± 0.6 kcal/mol, energy change -22.9 ± 0.6 kcal/mol  (loss of formic acid)
5. O=CS/N=N/CCO; barrier 56.7 ± 0.6 kcal/mol, energy change -50.6 ± 0.6 kcal/mol
6. OC1ON(N2CC2)S1; barrier 57.7 ± 0.6 kcal/mol, energy change 10.8 ± 0.6 kcal/mol

* * *

**CNC1(Cl)CC=C(C)O1**
1. C/[NH+]=C1/CC=C(C)O1.[Cl-]; barrier 9.8 ± 0.6 kcal/mol, energy change -1.9 ± 0.7 kcal/mol  (dissociation)
2. CNc1ccc(C)o1.Cl; barrier 67.6 ± 0.6 kcal/mol, energy change 6.7 ± 0.6 kcal/mol  (loss of hydrogen chloride)
3. CN/C(Cl)=C/CC(C)=O; barrier 72.3 ± 0.7 kcal/mol, energy change 5.2 ± 0.6 kcal/mol
4. C=CC(C)O/C(Cl)=N/C; barrier 79.1 ± 0.6 kcal/mol, energy change 15.5 ± 0.6 kcal/mol

* * *

**C=C1CPCC(C)=C1O**
1. C=C1CP2C[C@@H](C)[C@@]12O; barrier 53.5 ± 2.1 kcal/mol, energy change 17.4 ± 0.7 kcal/mol
2. C=C1CPCC(C)C1=O; barrier 63.2 ± 0.7 kcal/mol, energy change -5.0 ± 0.7 kcal/mol  ([1,3] hydrogen shift)
3. CC12CPCC(=C1O)C2; barrier 67.9 ± 0.6 kcal/mol, energy change 40.5 ± 0.6 kcal/mol  (ring closure (ring of 4))
4. CC1=C(O)C2(C)CP2C1; barrier 73.3 ± 0.6 kcal/mol, energy change -1.6 ± 0.6 kcal/mol
5. C=C1CC(P)C(C)=C1O; barrier 92.8 ± 0.6 kcal/mol, energy change 5.8 ± 0.6 kcal/mol

* * *

**C1=CCCON=1**
1. C=CC#N.C=O; barrier 4.7 ± 0.5 kcal/mol, energy change -56.5 ± 0.4 kcal/mol  (retro-[4+2] cycloaddition)